Calculated reaction energies (gas phase, electronic energies; products apart; machine-learned potential, ±0.7 kcal/mol)

reactant: C[C@](O)(CN)[C@:1](CN)([NH2:2])[OH:3]
product: CC(O)(CN)[C:1](CN)=[NH:2].[OH2:3]
bonds: broken C1–O3, N2–H4; formed O3–H4
reaction energy: 14.2 kcal/mol

reactant: C[C@@:1](CN)([OH:2])[C@:3](N)([OH:4])[CH2:5]N
product: C[C:1](CN)([C:3](N)=[O:4])[CH2:5]N.[OH2:2]
bonds: broken C1–O2, C3–C5, O4–H6; formed C1–C5, O2–H6
reaction energy: -8.8 kcal/mol

reactant: NC[C@@](N)(O)[C@@:2](CN)([CH3:1])[OH:3]
product: NCC(N)(O)[C:2](CN)=[CH2:1].[OH2:3]
bonds: broken C1–H4, C2–O3; formed O3–H4
reaction energy: 19.1 kcal/mol

reactant: C[C@@:1](CN)([OH:2])[C@:3](N)(O)CN
product: C[C:1](CN)=[O:2].NC[CH:3](N)O
bonds: broken C1–C3, O2–H4; formed C3–H4
reaction energy: 15.8 kcal/mol

reactant: C[C@](O)(CN)[C@:1](N)([OH:2])[CH2:3]N
product: CC(O)(CN)[C:1](N)=[O:2].N[CH3:3]
bonds: broken C1–C3, O2–H4; formed C3–H4
reaction energy: -1.1 kcal/mol